Isomers by computed energy, kcal/mol (electronic energies, gas phase; best shapes found; machine-learned potential)

C=CCC1(C)N[SiH2]NO1  0.0
C[C@H]1C[C@]2(C)ON[SiH2]N12  3.8 ± 0.6
C=CC/C(C)=[NH+]\[SiH2]N[O-]  47.2 ± 2.1

---

C[Si](C)(C)COS(=O)(=O)[O-]  0.0
[CH2-]OS(=O)(=O)O[Si](C)(C)C  45.9 ± 0.7
C[Si]1(C)COS(=O)([O-])(O)C1  59.5 ± 0.7

---

N#CC(=N)C=O  0.0
[O-]/C=C1/C2=N[NH+]21  112.0 ± 0.5
[O-]C=C=C1N=[NH+]1  120.0 ± 2.0

---

O=C(O)COS(=O)(=O)[O-]  0.0
O=C(CO)OS(=O)(=O)[O-]  10.3 ± 0.6
O=S(=O)([O-])OC=C(O)O  38.3 ± 0.6

---

C#C/C(=C\SC)C(=O)CN  0.0
C=[S+]CC1=C([O-])CNC=C1  4.6 ± 2.1
CSCC1=C=CNCC1=O  16.1 ± 0.7

---

CC#CCC(C#N)P(C)C  0.0
C/C=C1\CC1(C#N)P(C)C  3.2 ± 0.7
C#C/C(C)=N\C=C\P(C)C  21.6 ± 0.7
CC1=CCC(P(C)C)=C=N1  25.6 ± 0.7
C=C=C(C)N=C=CP(C)C  28.9 ± 0.7

---

CC(C#N)CCC(=O)O  0.0
CC1CC=C(O)OC1=N  24.5 ± 0.6
CC(C#N)CC=C(O)O  24.9 ± 0.6
C[C@H]1C(=N)[C@@H]1CC(=O)O  40.2 ± 0.6
CC1=C=NC(O)(O)CC1  61.7 ± 0.6

---

OCNC(F)NO  0.0
ONCC(F)NO  37.5 ± 0.5
[O-][NH2+]CC(F)NO  57.5 ± 0.5

---

NC(O)C(=O)S  0.0
NC(O)C(O)=S  2.1 ± 0.4
N[C@H]1O[C@@]1(O)S  25.1 ± 0.4
O[C@H]1N[C@]1(O)S  30.9 ± 0.4

---

CC(C)C1C=N[SiH2]C1  0.0
CC(C)C(C#N)C[SiH3]  12.7 ± 0.6
CC(C)C1C[SiH2]C1=N  30.2 ± 0.6
C[C@H]1CN[C][C@@H]1C[SiH3]  51.8 ± 0.6